Lowest calculated barriers found (electronic energies, gas phase; products apart; ±0.7 kcal/mol)

Reactions of CC(=O)C(O)(Cl)C(P)(S)S

| product | reaction energy (kcal/mol) | barrier (kcal/mol) |
|---|---|---|
| CC(=O)C(=O)C(P)(S)S.Cl | +8.9 | 37.2 |
| CC(=O)C(O)(Cl)C(P)=S.S | +13.9 | 40.1 |
| C/C(O)=C(/O)Cl.PC(=S)S | +24.1 | 44.4 |
| C[C@]1(O)S[C@](P)(S)[C@]1(O)Cl | +2.8 | 49.3 |
| CC(=O)C(O)(Cl)C(=P)S.S | +14.1 | 53.4 |
| CC(=O)C(O)(Cl)C(=S)S.P | +14.6 | 66.2 |